Calculated barriers (gas phase, electronic energies; relative to separate molecules; closed-shell steps only; machine-learned potential)

Reactant: C/C(C=S)=C\N.COC1(C)N=N1
Product: COC1(CC(N)/C(C)=C\S)N=N1
Barrier: 44.6 ± 0.8 kcal/mol

* * *

Reactant: CC(F)(S)/C=C(/[SiH3])Cl
Product: CC(=S)/C=C(/[SiH3])Cl.F
Barrier: 44.9 ± 0.6 kcal/mol

Reactant: CC(F)(S)/C=C(/[SiH3])Cl
Product: C=C(S)/C=C(/[SiH3])Cl.F
Barrier: 56.1 ± 0.6 kcal/mol

Reactant: CC(F)(S)/C=C(/[SiH3])Cl
Product: CC(S)=C=C([SiH3])Cl.F
Barrier: 59.0 ± 0.6 kcal/mol

Reactant: CC(F)(S)/C=C(/[SiH3])Cl
Product: C[C@]1(F)S[C@H]1[C@H]([SiH3])Cl
Barrier: 60.8 ± 0.6 kcal/mol

Reactant: CC(F)(S)/C=C(/[SiH3])Cl
Product: CC(F)(S)/C=C\[SiH2]Cl
Barrier: 60.9 ± 0.6 kcal/mol

Reactant: CC(F)(S)/C=C(/[SiH3])Cl
Product: C[C@]1(F)S[C@@H]1[C@@H]([SiH3])Cl
Barrier: 63.1 ± 0.6 kcal/mol

* * *

Reactant: CCONC(=O)NC
Product: CCO/N=C(/O)NC
Barrier: 46.6 ± 0.6 kcal/mol

Reactant: CCONC(=O)NC
Product: CCO/N=C(\[O-])[NH2+]C
Barrier: 49.5 ± 0.6 kcal/mol

Reactant: CCONC(=O)NC
Product: CCON/C(O)=N\C
Barrier: 52.1 ± 0.6 kcal/mol

Reactant: CCONC(=O)NC
Product: CC=O.CNC(=N)O
Barrier: 54.8 ± 0.6 kcal/mol

Reactant: CCONC(=O)NC
Product: C=C.CNC(=O)NO
Barrier: 69.2 ± 0.6 kcal/mol

* * *

Reactant: C[C@H]1CCC[C@H](CO)C1=N
Product: C=C1CCCC(C)C1=N.O
Barrier: 74.1 ± 0.7 kcal/mol

Reactant: C[C@H]1CCC[C@H](CO)C1=N
Product: CC1=C(N)C(CO)CCC1
Barrier: 80.0 ± 0.7 kcal/mol

Reactant: C[C@H]1CCC[C@H](CO)C1=N
Product: C=O.CC1CCCCC1=N
Barrier: 96.2 ± 0.7 kcal/mol

Reactant: C[C@H]1CCC[C@H](CO)C1=N
Product: CC(C#N)CCCCCO
Barrier: 108.7 ± 0.7 kcal/mol

* * *

Reactant: NC[SiH2]N=C=O
Product: OC1=N[SiH2]CN1
Barrier: 53.6 ± 0.4 kcal/mol

Reactant: NC[SiH2]N=C=O
Product: [NH3+]C/[SiH]=N/[C-]=O
Barrier: 55.0 ± 0.4 kcal/mol

Reactant: NC[SiH2]N=C=O
Product: N#CO[SiH2]CN
Barrier: 64.6 ± 0.4 kcal/mol

Reactant: NC[SiH2]N=C=O
Product: O=C1NC[SiH2]N1
Barrier: 68.5 ± 0.4 kcal/mol

Reactant: NC[SiH2]N=C=O
Product: C=N.[O+]#CN[SiH2-]
Barrier: 79.3 ± 0.4 kcal/mol

* * *

Reactant: NP(F)C(=O)N1OS1.OC#CS
Product: NP(F)C(O)(C(S)=C=O)N1OS1
Barrier: 4.5 ± 0.8 kcal/mol

Reactant: NP(F)C(=O)N1OS1.OC#CS
Product: NP(F)C(O)(C(O)=C=S)N1OS1
Barrier: 23.1 ± 0.9 kcal/mol

Reactant: NP(F)C(=O)N1OS1.OC#CS
Product: NP(F)C(OC(O)=C=S)N1OS1
Barrier: 28.5 ± 0.8 kcal/mol

* * *

Reactant: OC1(Br)CC=CC1
Product: Br.O=C1CC=CC1
Barrier: 29.1 ± 0.5 kcal/mol

Reactant: OC1(Br)CC=CC1
Product: C=CCCC(=O)Br
Barrier: 70.2 ± 0.5 kcal/mol

Reactant: OC1(Br)CC=CC1
Product: BrC1=CC=CC1.O
Barrier: 73.0 ± 0.5 kcal/mol

* * *

Reactant: CC(=S)[C@]1(C)CC[C@H]1N
Product: C/C(S)=C(/C)CCC=N
Barrier: 26.2 ± 0.6 kcal/mol

Reactant: CC(=S)[C@]1(C)CC[C@H]1N
Product: C[C@@H]([S-])[C@]1(C)CCC1=[NH2+]
Barrier: 51.8 ± 0.7 kcal/mol

Reactant: CC(=S)[C@]1(C)CC[C@H]1N
Product: C=CC(N)/C(C)=C(/C)S
Barrier: 52.2 ± 2.1 kcal/mol

Reactant: CC(=S)[C@]1(C)CC[C@H]1N
Product: CC1=CCC1N.CC=S
Barrier: 69.0 ± 0.6 kcal/mol

Reactant: CC(=S)[C@]1(C)CC[C@H]1N
Product: CC(=S)C(C)CCC=N
Barrier: 77.1 ± 0.6 kcal/mol